Calculated reaction energies (electronic energies, gas phase; reactants and products apart; closed-shell steps only)

{
  "reactant": "C=C(O)/N=C\\P.CNOC=O",
  "reactions_ev": [
    {
      "product": "CNOC(=O)C(P)/N=C(\\C)O",
      "reaction_energy": -1.62,
      "error": 0.03,
      "type": "addition"
    }
  ]
}

---

{
  "reactant": "CC1=CCC=C(N)O1",
  "reactions_ev": [
    {
      "product": "CC1=CCCC(=N)O1",
      "reaction_energy": -0.32,
      "error": 0.02,
      "type": "[1,3] hydrogen shift"
    },
    {
      "product": "C#CC.C=CC(N)=O",
      "reaction_energy": 1.35,
      "error": 0.02,
      "type": "retro-[4+2] cycloaddition"
    },
    {
      "product": "C/C(O)=C/CC=C=N",
      "reaction_energy": 1.01,
      "error": 0.02
    },
    {
      "product": "C=C=CC/C=C(/N)O",
      "reaction_energy": 1.36,
      "error": 0.03
    },
    {
      "product": "C[C@H]1OC(=N)[C@H]2C[C@@H]12",
      "reaction_energy": 0.09,
      "error": 0.03
    }
  ]
}

---

{
  "reactant": "N[C@H]1[C@H]2OCC[C@@]12O",
  "reactions_ev": [
    {
      "product": "NCC1OCCC1=O",
      "reaction_energy": -1.16,
      "error": 0.02
    },
    {
      "product": "NC1COCCC1=O",
      "reaction_energy": -1.27,
      "error": 0.02
    },
    {
      "product": "N=C[C@H]1OCC[C@@H]1O",
      "reaction_energy": -0.74,
      "error": 0.02
    },
    {
      "product": "NC1=C2CCOC12.O",
      "reaction_energy": 1.62,
      "error": 0.02,
      "type": "loss of water"
    },
    {
      "product": "N[C@@H]1C2=CCO[C@@H]21.O",
      "reaction_energy": 2.05,
      "error": 0.02,
      "type": "loss of water"
    },
    {
      "product": "CCO[C@H]1C(=O)[C@H]1N",
      "reaction_energy": 0.91,
      "error": 0.02
    }
  ]
}

---

{
  "reactant": "C=C(C)CSC([SiH3])CC",
  "reactions_ev": [
    {
      "product": "C=C(C)C.CCC([SiH3])=S",
      "reaction_energy": 0.88,
      "error": 0.03
    },
    {
      "product": "CCC1([SiH3])SCC1(C)C",
      "reaction_energy": -0.18,
      "error": 0.03
    },
    {
      "product": "C=C(CS)CC([SiH3])CC",
      "reaction_energy": 0.15,
      "error": 0.03
    }
  ]
}

---

{
  "reactant": "C=CCC(O)C=O",
  "reactions_ev": [
    {
      "product": "C=CC.O=CC=O",
      "reaction_energy": 0.89,
      "error": 0.01,
      "type": "loss of propene"
    },
    {
      "product": "OC1=COCCC1",
      "reaction_energy": -0.17,
      "error": 0.01
    },
    {
      "product": "C=CCC=O.[C-]#[O+].[H][H]",
      "reaction_energy": 1.21,
      "error": 0.01
    },
    {
      "product": "C[C@H]1C[C@H](C=O)O1",
      "reaction_energy": 0.35,
      "error": 0.01
    },
    {
      "product": "O=CC1CCCO1",
      "reaction_energy": -0.31,
      "error": 0.01
    }
  ]
}

---

{
  "reactant": "CCC(C)/C(O)=C/CN",
  "reactions_ev": [
    {
      "product": "CCC(C)C(=O)CCN",
      "reaction_energy": -0.34,
      "error": 0.03,
      "type": "[1,3] hydrogen shift"
    },
    {
      "product": "C/C=C(\\O)CCN.C=C",
      "reaction_energy": 1.31,
      "error": 0.03,
      "type": "loss of ethylene"
    },
    {
      "product": "CCC(C)/C(O)=[C-]/C[NH3+]",
      "reaction_energy": 3.23,
      "error": 0.03,
      "type": "[1,3] hydrogen shift"
    },
    {
      "product": "CCC(C)=C=CCN.O",
      "reaction_energy": 1.35,
      "error": 0.03,
      "type": "loss of water"
    },
    {
      "product": "CCCC.NCC=C=O",
      "reaction_energy": 1.01,
      "error": 0.03
    }
  ]
}